Easiest reactions found, calculated (gas phase, no zero-point energy; products apart; closed-shell steps only)

Start: FCCC(Cl)C(F)(F)F

| product | reaction energy (kcal/mol) | barrier (kcal/mol) | kind |
|---|---|---|---|
| C=CC(Cl)C(F)(F)F.F | +14.9 ± 0.6 | 64.9 ± 0.6 | loss of hydrogen fluoride |
| Cl.FC/C=C/C(F)(F)F | +19.6 ± 0.6 | 70.0 ± 0.6 | loss of hydrogen chloride |
| Cl.FC/C=C\C(F)(F)F | +21.5 ± 0.6 | 75.0 ± 0.6 | loss of hydrogen chloride |
| F.FCCC(Cl)=C(F)F | +32.4 ± 0.6 | 77.6 ± 0.6 | loss of hydrogen fluoride |
| FCC(Cl)CC(F)(F)F | -0.9 ± 0.6 | 89.5 ± 0.6 |  |
| C=CC(F)(F)F.FCCl | +26.6 ± 0.6 | 109.0 ± 2.1 |  |
| C=C.FC(Cl)C(F)(F)F | +32.0 ± 0.6 | 115.6 ± 0.6 | loss of ethylene |

Start: FC(Cl)Cc1ccncc1

| product | reaction energy (kcal/mol) | barrier (kcal/mol) | kind |
|---|---|---|---|
| Cl.F/C=C\c1ccncc1 | +17.9 ± 0.7 | 59.5 ± 0.7 | loss of hydrogen chloride |
| Cl/C=C/c1ccncc1.F | +13.0 ± 0.7 | 64.6 ± 0.7 | loss of hydrogen fluoride |
| Cl/C=C\c1ccncc1.F | +13.9 ± 0.7 | 65.8 ± 0.7 | loss of hydrogen fluoride |
| FC(Cl)CC1=C=CN=CC1 | +74.5 ± 0.7 | 112.1 ± 0.8 |  |

Start: C=CC(C=C)NC

| product | reaction energy (kcal/mol) | barrier (kcal/mol) | kind |
|---|---|---|---|
| C=C/C=C/C.C=N | +9.6 ± 0.5 | 46.3 ± 0.5 |  |
| C=CC1(NC)CC1 | +3.8 ± 0.5 | 60.6 ± 0.6 |  |
| CN[C@@H]1[C@H]2CC[C@H]21 | +10.7 ± 0.5 | 67.1 ± 2.1 |  |
| C#C.C/C=C/NC | +33.8 ± 0.5 | 69.7 ± 0.5 | loss of acetylene |
| C=C.C=C/C=N/C | +13.8 ± 0.5 | 70.3 ± 0.5 | loss of ethylene |
| C=C[C@H]1[C@H](C)N1C | +5.8 ± 0.5 | 74.8 ± 0.5 |  |
| CNC1C=CCC1 | -18.5 ± 0.5 | 105.6 ± 0.5 |  |

Start: C=CC(C)(C)OC1ON1C

| product | reaction energy (kcal/mol) | barrier (kcal/mol) | kind |
|---|---|---|---|
| C=CC(C)(C)OC(=O)NC | -75.1 ± 0.7 | 42.0 ± 2.1 |  |
| CC(C)=CCN(C)OC=O | -27.8 ± 0.7 | 42.9 ± 0.7 |  |
| C=CC(C)(C)OC(O)N=C | -40.0 ± 0.7 | 49.1 ± 0.7 |  |

Start: N#CC#CC1(C=O)CC1

| product | reaction energy (kcal/mol) | barrier (kcal/mol) | kind |
|---|---|---|---|
| C=C/C(C#CC#N)=C\O | -1.7 ± 0.6 | 56.5 ± 2.1 |  |
| N#CC#CC1CC1.[C-]#[O+] | +2.1 ± 0.6 | 80.2 ± 0.6 | loss of carbon monoxide |
| N#C/C=C1/[C@H]2C[C@]12C=O | +9.4 ± 0.6 | 91.7 ± 2.1 |  |
| O=CN=C=C=C=C1CC1 | +41.7 ± 0.6 | 93.6 ± 0.6 | [1,5] shift of a group |
| C=CC(=C=CC#N)C=O | -4.9 ± 0.6 | 94.1 ± 2.1 |  |

Start: C=C1NNC(C)=C1Cl

| product | reaction energy (kcal/mol) | barrier (kcal/mol) | kind |
|---|---|---|---|
| CC(=N)C1(Cl)CC1=N | +11.6 ± 0.6 | 51.0 ± 2.1 | [3,3] sigmatropic shift |
| Cc1n[nH]c(C)c1Cl | -32.2 ± 0.6 | 53.5 ± 0.6 | [1,3] hydrogen shift |
| C=C1[NH2+][N-]C(C)=C1Cl | +25.6 ± 0.6 | 54.0 ± 0.6 | [1,2] hydrogen shift |
| C=C1[N-][NH+]=C(C)C1Cl | +12.2 ± 0.6 | 62.3 ± 0.6 | hydrogen shift |